Lowest calculated barriers found (gas phase, no zero-point energy; relative to the pair in contact; products in contact; machine-learned potential, ±0.7 kcal/mol)

Reactant: O=N[O-].[N-]=[N+]=C[N+](=O)[O-]
Product: O=NO.[N-]=[N+]=C=[N+]([O-])[O-]
Barrier: 4 kcal/mol
Reaction energy: 4 kcal/mol